Calculated reaction path (gas phase, no zero-point energy; ±0.5 kcal/mol)

C/C(C[SiH3])=C(\F)NCO → C=O.CC(C[SiH3])C(=N)F (loss of formaldehyde)

Reactant (Å):
C 2.4 -0.6 0.1
C 0.9 -0.4 0.4
C 0.6 0.7 1.4
Si 0.4 2.3 0.5
C -0.0 -1.2 -0.2
F 0.3 -2.1 -1.1
N -1.4 -1.3 0.1
C -2.3 -1.2 -1.0
O -2.4 0.1 -1.6
H 2.8 0.3 -0.3
H 2.9 -0.9 1.0
H 2.5 -1.4 -0.7
H 1.4 0.7 2.1
H -0.3 0.5 1.9
H -0.7 2.3 -0.4
H 1.6 2.6 -0.2
H 0.2 3.4 1.5
H -1.7 -0.6 0.9
H -3.3 -1.4 -0.6
H -2.0 -2.0 -1.7
H -1.6 0.2 -2.1

Transition state (Å), 41.9 kcal/mol above it:
C 2.0 -0.3 -0.5
C 0.6 -0.3 0.1
C 0.3 0.7 1.1
Si 0.2 2.5 0.4
C 0.0 -1.6 0.2
F 0.5 -2.6 -0.5
N -1.2 -1.8 0.6
C -2.1 -1.2 -1.0
O -1.5 -0.1 -1.4
H 2.3 0.7 -0.9
H 2.8 -0.5 0.3
H 2.2 -1.0 -1.3
H 1.1 0.7 1.9
H -0.6 0.6 1.6
H -1.0 2.6 -0.4
H 1.4 2.9 -0.3
H 0.0 3.4 1.6
H -1.5 -1.1 1.2
H -3.1 -1.1 -0.5
H -2.0 -2.1 -1.6
H -0.3 -0.1 -0.9

Product (Å), at 4.7 kcal/mol:
C 2.1 -0.2 -0.6
C 0.6 -0.1 -0.3
C 0.3 0.9 0.8
Si 0.6 2.7 0.3
C 0.1 -1.5 0.0
F 0.1 -2.3 -1.0
N -0.3 -2.0 1.1
C -3.1 -1.6 -0.6
O -2.6 -0.5 -0.8
H 2.4 0.8 -1.0
H 2.7 -0.4 0.3
H 2.3 -1.0 -1.4
H 0.8 0.6 1.7
H -0.8 0.8 1.0
H 0.0 3.0 -1.0
H 2.0 2.9 0.3
H 0.0 3.5 1.4
H -0.3 -1.3 1.9
H -4.1 -1.8 -0.9
H -2.6 -2.4 -0.0
H 0.0 0.1 -1.2

Bond lengths, start to saddle to product (Å; atoms in order): N7–C8 1.45, 1.86, 3.32; O9–H21 0.96, 1.31, 2.72; C2–H21 3.56, 1.34, 1.09


C#CC=O.[F-] → C#CC([O-])F (addition)

Reactant (Å):
C 0.1 -0.3 0.9
O 0.2 -1.3 1.5
C -0.0 -0.4 -0.6
C -0.1 -0.4 -1.8
H 0.1 0.8 1.3
H -0.2 -0.5 -2.8
F 0.1 2.2 1.7

Transition state (Å), 3.8 kcal/mol above it:
C 0.3 -0.3 1.0
O 0.2 -1.3 1.6
C 0.1 -0.3 -0.5
C -0.0 -0.4 -1.7
H 0.5 0.7 1.4
H -0.1 -0.4 -2.7
F -0.9 1.9 1.2

Product (Å), at -5.2 kcal/mol:
C 0.1 -0.0 1.0
O 0.2 -1.1 1.6
C 0.0 -0.1 -0.5
C 0.0 -0.1 -1.7
H 0.9 0.8 1.3
H -0.0 -0.2 -2.7
F -1.1 0.8 1.4

Bond lengths, start to saddle to product (Å; atoms in order): C1–F7 2.67, 2.46, 1.56